Substituent effects on [R]C=CC=C with ozone ([3+2] cycloaddition), calculated (electronic energies, gas phase; relative to separate molecules; lowest routes found; from a machine-learned potential)

R = 4-methoxyphenyl: C=C/C=C/c1ccc(OC)cc1.O=[O+][O-] → COc1ccc(/C=C/C2COOO2)cc1

barrier, reaction energy (eV)
R = isopropenyl, 0.13 ± 0.02, -2.25 ± 0.02
R = 4-methoxyphenyl, 0.14 ± 0.03, -2.25 ± 0.03
R = vinyl, 0.14 ± 0.02, -2.24 ± 0.02
R = isopropyl, 0.14 ± 0.02, -2.29 ± 0.02
R = 4-chlorophenyl, 0.16 ± 0.04, -2.23 ± 0.04
R = trifluoromethoxy, 0.20 ± 0.04, -2.24 ± 0.04